Calculated relative energies of isomers, kJ/mol (gas phase, no zero-point energy; best shapes found; ±2 kJ/mol)

N#C/C=C1/OCS1 < N#CC#COCS < N#CCC1=[S+][CH-]O1
0, 118, 152

C=CC1=C(N)OCC1 < NC(=O)CC=C1CC1 < NC1=C(CC=O)CC1 < N=C1CC=C1CCO < NC12CC=C1CCO2
0, 35, 47, 70, 121

C=C/C(=N/C)C(C)C < C=C=C(NC)C(C)C < C=C[C-]([NH+]=C)C(C)C < CC1=C(C(C)C)N1C
0, 58, 100, 187

CCC(=O)C(=O)CC < C/C=C(\O)C(=O)CC < C/C=C(O)/C(O)=C/C < C=C/C(O)=C(\O)CC
0, 5, 71, 92

C/C(=C\C(=O)C=O)CBr < C/C(=C/Br)CC(=O)C=O < CC(=C/Br)/C=C(/O)C=O < CC(=C/Br)/C=C1/OC1O < CC1=C[C@]2(O[C@@H]2O)[C@@H]1Br
0, 10, 14, 129, 130

N[C@H]1COC[C@H](N)N1 < N[C@H]1CN[C@@H](CO)N1 < C=C(N)NC(N)CO < N=CCOCC(N)N
0, 1, 11, 54